Computed reactions, easiest found (gas phase, electronic energies; relative to separate molecules; products apart, ions in contact; closed-shell steps only)

CCSC(C)SC#CCO
  C=CSCC.OCC=C=S   reaction energy 12 ± 1 kcal/mol, barrier 43 ± 1 kcal/mol
  C[C@@H]1S[C][C@H](CO)CCS1   reaction energy 10 ± 1 kcal/mol, barrier 66 ± 1 kcal/mol
  C=C=C(O)SC(C)SCC   reaction energy -1 ± 1 kcal/mol, barrier 69 ± 1 kcal/mol
  C=C.CC(S)SC#CCO   reaction energy 26 ± 1 kcal/mol, barrier 72 ± 1 kcal/mol
  C#CSC(C)SCC.C=O   reaction energy 21 ± 1 kcal/mol, barrier 75 ± 1 kcal/mol
  CC[C@@]1(CO)[C]S[C@@H](C)S1   reaction energy 1 ± 1 kcal/mol, barrier 76 ± 1 kcal/mol


CCC(P)(CO)C(=O)F
  CCC1(P)COC1=O.F   reaction energy 12 ± 1 kcal/mol, barrier 43 ± 1 kcal/mol
  CC[C@@]1(P)CO[C@@]1(O)F   reaction energy 16 ± 1 kcal/mol, barrier 57 ± 1 kcal/mol
  CC[C@@]1(CO)P[C@@]1(O)F   reaction energy 20 ± 1 kcal/mol, barrier 58 ± 1 kcal/mol
  C=C.OC/C(P)=C(\O)F   reaction energy 45 ± 1 kcal/mol, barrier 67 ± 1 kcal/mol
  CCC(C=O)(CO)PF   reaction energy -4 ± 1 kcal/mol, barrier 82 ± 1 kcal/mol
  CCC(F)(P)CO.[C-]#[O+]   reaction energy 17 ± 1 kcal/mol, barrier 88 ± 1 kcal/mol
  CC.O=C(F)C(=P)CO   reaction energy 21 ± 1 kcal/mol, barrier 89 ± 1 kcal/mol
  C=O.CCC(P)C(=O)F   reaction energy 17 ± 1 kcal/mol, barrier 95 ± 1 kcal/mol


C#COC(C)N.N/N=C(/N)O
  C#C[O-].CC=N.N/[NH+]=C(/N)O   reaction energy -7 ± 1 kcal/mol, barrier 7 ± 1 kcal/mol
  CC(N)O/[C-]=C/[NH2+]/C(O)=N/N   reaction energy 33 ± 1 kcal/mol, barrier 44 ± 1 kcal/mol


C#CCB(C)O.CC(C=N)N=O
  C=C=CN(OB(C)O)C(C)C=N   reaction energy -47 ± 1 kcal/mol, barrier 11 ± 1 kcal/mol
  CB(O)C=C=C[C@@H](N)[C@H](C)N=O   reaction energy -24 ± 1 kcal/mol, barrier 25 ± 1 kcal/mol


CNN=C=C=S.CSC(C)N
  CNN=C=CS.CSC(C)=N   reaction energy -8 ± 1 kcal/mol, barrier 21 ± 1 kcal/mol


CC/C=N/C(O)/N=N\CN
  C=N/N=C(O)/N=C/CC.N   reaction energy -12 ± 1 kcal/mol, barrier 45 ± 1 kcal/mol
  CCC=N.N/C=N\N=C\O   reaction energy -12 ± 1 kcal/mol, barrier 51 ± 1 kcal/mol
  CC/C=N/C(O)/N=N\[CH-][NH3+]   reaction energy 29 ± 1 kcal/mol, barrier 56 ± 1 kcal/mol


C/C=C(/CC)CCCS
  CC[C@@H]1CCCS[C@@H]1C   reaction energy -19 ± 1 kcal/mol, barrier 60 ± 2 kcal/mol
  C=CC/C(=C\C)CC.S   reaction energy 21 ± 1 kcal/mol, barrier 74 ± 1 kcal/mol
  C/C=C(\C)CC.C=CS   reaction energy 23 ± 1 kcal/mol, barrier 79 ± 2 kcal/mol
  C=CC(=C)CC.CCS   reaction energy 20 ± 1 kcal/mol, barrier 79 ± 2 kcal/mol
  CCC1(CC)CCC1S   reaction energy 4 ± 1 kcal/mol, barrier 93 ± 1 kcal/mol


C#CC#CC(=O)C1=C(C)ON1
  C#CC#CC(=O)C(=N)C(C)=O   reaction energy -51 ± 1 kcal/mol, barrier 18 ± 1 kcal/mol
  C#CC#CC1=C(C(C)=O)NO1   reaction energy -2 ± 1 kcal/mol, barrier 28 ± 1 kcal/mol
  C#CC=C=C([O-])C1=[NH+]OC1=C   reaction energy 44 ± 2 kcal/mol, barrier 57 ± 1 kcal/mol


C=C(C)SCBr.FCC1CC=N1
  C=C(C[C@@H]1C[C@@H](CF)N1)SCBr   reaction energy -21 ± 1 kcal/mol, barrier 28 ± 1 kcal/mol
  CC(C)(SCBr)C1CC(CF)=N1   reaction energy -28 ± 1 kcal/mol, barrier 34 ± 1 kcal/mol


N#CC1OCO/C1=N\O
  O=NC1=COCO1.[C-]#[NH+]   reaction energy 57 ± 1 kcal/mol, barrier 72 ± 1 kcal/mol
  N=C=C/C(=N/O)OC=O   reaction energy 4 ± 1 kcal/mol, barrier 74 ± 1 kcal/mol
  N=C1[C@@H]2OCO[C@]12N=O   reaction energy 63 ± 1 kcal/mol, barrier 80 ± 1 kcal/mol


CC1=NSNC([SiH3])O1
  C/C(O)=N/SNC=[SiH2]   reaction energy 26 ± 1 kcal/mol, barrier 54 ± 1 kcal/mol
  CC1=N[NH+]([S-])C([SiH3])O1   reaction energy 31 ± 1 kcal/mol, barrier 60 ± 2 kcal/mol
  CC(N=S)OC(=N)[SiH3]   reaction energy 24 ± 2 kcal/mol, barrier 80 ± 1 kcal/mol
  C=C1NSNC([SiH3])O1   reaction energy 22 ± 1 kcal/mol, barrier 80 ± 1 kcal/mol


C=C(C)C(CC)=C(N)N
  CCC(C(=N)N)=C(C)C   reaction energy -8 ± 1 kcal/mol, barrier 26 ± 1 kcal/mol
  C.C=C(C)C(=C)C(=N)N   reaction energy 11 ± 1 kcal/mol, barrier 68 ± 1 kcal/mol
  C.C=C=C(CC)C(=N)N   reaction energy 25 ± 1 kcal/mol, barrier 78 ± 1 kcal/mol
  CC1CCCC1=C(N)N   reaction energy -13 ± 1 kcal/mol, barrier 108 ± 1 kcal/mol